Computed reactions, easiest found (electronic energies, gas phase; relative to separate molecules; products apart, ions in contact; closed-shell steps only; machine-learned potential)

Reactions of CN(C)C.O=[N+]([O-])/C=C\Cl
→ C=[N+](C)C.[O-]N(O)/C=C\Cl: barrier 1.93 ± 0.09 eV   reaction energy 1.84 ± 0.09 eV  (hydrogen transfer between molecules)


Reactions of C/C=N/[C@H](C)[C@@H](C)S
→ C[C@H]1N[C@@H](C)S[C@@H]1C: barrier 1.41 ± 0.02 eV   reaction energy -0.58 ± 0.03 eV
→ C/C=N/CC.C=CS: barrier 2.61 ± 0.02 eV   reaction energy 1.20 ± 0.02 eV
→ C=CC(C)S.CC=N: barrier 3.03 ± 0.02 eV   reaction energy 1.02 ± 0.02 eV
→ C=CN[C@H](C)[C@@H](C)S: barrier 3.04 ± 0.02 eV   reaction energy 0.26 ± 0.02 eV  ([1,3] hydrogen shift)
→ C=CC(C)/N=C/C.S: barrier 3.15 ± 0.02 eV   reaction energy 1.02 ± 0.02 eV  (loss of hydrogen sulfide)


Reactions of COC1(CS)CC=N1
→ C=C/N=C(\CS)OC: barrier 1.11 ± 0.02 eV   reaction energy -0.64 ± 0.02 eV  (ring opening)
→ C=S.COC1=NCC1: barrier 2.01 ± 0.02 eV   reaction energy 0.80 ± 0.02 eV
→ C=O.SCC1=NCC1: barrier 2.19 ± 0.03 eV   reaction energy 0.54 ± 0.02 eV  (loss of formaldehyde)
→ [C-]#[N+]C(C)(CS)OC: barrier 3.30 ± 0.03 eV   reaction energy -0.29 ± 0.02 eV


Reactions of BC.N#CC/C=C/[N+](=O)[O-]
→ CBO/[N+]([O-])=C\CCC#N: barrier 0.40 ± 0.03 eV   reaction energy -2.27 ± 0.03 eV  (addition)
→ BCC(/C=[N+](/[O-])O)CC#N: barrier 1.84 ± 0.03 eV   reaction energy -0.48 ± 0.03 eV  (addition)
→ C[BH2-]O[N+](O)=C=CCC#N: barrier 2.61 ± 0.03 eV   reaction energy 0.95 ± 0.03 eV  (addition)


Reactions of C=C[C@H](C)[C@H](N)SCCSN
→ C/C=C\C.N=CSCCSN: barrier 2.33 ± 0.03 eV   reaction energy 0.62 ± 0.03 eV
→ C=C[C@H](C)[C@H](N)SCC=S.N: barrier 2.57 ± 0.03 eV   reaction energy 0.40 ± 0.03 eV  (loss of ammonia)
→ C=C/C(C)=C/SCCSN.N: barrier 3.01 ± 0.03 eV   reaction energy 0.37 ± 0.03 eV  (loss of ammonia)
→ C[C@H]1[C@@H](C)N[C@@H]1SCCSN: barrier 3.26 ± 0.03 eV   reaction energy 0.17 ± 0.03 eV
→ C[C@H]1CCN[C@@H]1SCCSN: barrier 3.36 ± 0.09 eV   reaction energy -0.53 ± 0.03 eV
→ C=CCC.N=CSCCSN: barrier 4.36 ± 0.03 eV   reaction energy 0.68 ± 0.03 eV


Reactions of CC(C)P(C)O
→ C=PC(C)C.O: barrier 2.75 ± 0.02 eV   reaction energy 1.62 ± 0.02 eV  (loss of water)
→ C.CC(C)P=O: barrier 3.02 ± 0.02 eV   reaction energy 0.87 ± 0.02 eV  (loss of methane)
→ CCC.CP=O: barrier 3.07 ± 0.02 eV   reaction energy 0.94 ± 0.02 eV
→ C=PO.CCC: barrier 3.95 ± 0.02 eV   reaction energy 1.15 ± 0.02 eV